Isomers, calculated energies in kcal/mol (gas phase, electronic energies; best shapes found; from a machine-learned potential)

C=NP1CC[C@@H](C)[C@@]1(C)C=N  0
C=NP(C/C=C/C)/C(C)=C\N  14 ± 1
C/C1=C/NC/N=P/CCC1C  16 ± 1
C=C(C=N)C(C)CC/P=N/C  21 ± 1

NC(O)C1=NCCOC1  0
C/C(=N\CC=O)C(N)O  1 ± 1
C=C(C(N)O)N1CCO1  60 ± 1

C[C@@H]1[SiH2]O[C@@H](S)C1(C)C  0
CC1(C)CCSC1O[SiH3]  2 ± 1
C[C@@H]1S[C@H](O[SiH3])C1(C)C  16 ± 1
C[C@@H]1S[C@@H](O[SiH3])C1(C)C  17 ± 1
C=CC(C)(C)C(S)O[SiH3]  23 ± 1

O=C/C(S)=C1/CNNS1  0
O=CC(=S)C1CNNS1  5 ± 1
OC1S/C1=C1\CNNS1  20 ± 1

CC1CCS/C1=C\Cl  0
CC1CCS/C1=C/Cl  1 ± 1
C[C@@H]1S/C(=C/Cl)[C@H]1C  15 ± 1
C=C[C@@]1(C)S[C@@H]1CCl  17 ± 1
C=CC(C)C(=S)CCl  20 ± 1
C=CC(C)/C(S)=C\Cl  23 ± 1
C[C@@H]1[C@@H]2CS[C@]12CCl  28 ± 1

CC=C=CNN=C=O  0
C#C/C(C)=C(/O)N=N  6 ± 1
C#CC(C)C(=O)N=N  9 ± 1
C#C/C(C)=C(\[O-])[NH+]=N  25 ± 2
CC1=C=COC1N=N  47 ± 1

CC(=N)[C@@]1(C)S[C@@H]1C=C=O  0
C=C(SC(C)=C=O)C(C)=N  4 ± 1
C=C(SC1CC1=O)C(C)=N  25 ± 1
C/C([NH-])=C(C)/[S+]=C\C=C=O  32 ± 1
CC(=N)C(=S)COC1=CC1  56 ± 1

C/C=C\CC(C)N[SiH2]C  0
C[SiH2]C/C=C\CC(C)N  12 ± 1
C[SiH2]CC[C@@H]1C[C@H](C)N1  20 ± 1
C[C@@H](N)CC[C@@H]1C[Si@H]1C  24 ± 1

CO[C@@H]1CCC(=O)[C@]1(O)N=O  0
COC1CCC(ON=O)=C1O  19 ± 1
CO[C@@H]1CC[C@@]2(ON2O)C1=O  31 ± 1

NC(=O)OCC(=O)F  0
NC(=O)OC1(F)CO1  32 ± 1
N=C(O)OC1(F)CO1  52 ± 1